Calculated reaction energies (gas phase, electronic energies; products apart; closed-shell steps only; ±0.6 kcal/mol)

S=C1NNO1
- N=N.O=C=S: energy change -46.3 kcal/mol
- N=C=S.N=O: energy change -0.8 kcal/mol
- SC1=NNO1: energy change 8.5 kcal/mol

* * *

CC[C@@H]1NC[C@@H]2C[C@H]1O2
- C=CC(CC)NCC=O: energy change -0.2 kcal/mol
- C=CCNC(C=O)CC: energy change 0.2 kcal/mol
- CC[C@@H]1NC=CC[C@H]1O: energy change -19.0 kcal/mol
- CC[C@@H]1NC[C@@H]2[CH-][C@H]1[OH+]2: energy change 83.7 kcal/mol
- CC/C=N/CC1CCO1: energy change 9.7 kcal/mol

* * *

CN1C[C@@H](F)[C@@H]1S
- C[NH+]1CC(F)C1[S-]: energy change 14.3 kcal/mol
- CN1C=C(F)C1.S: energy change 31.9 kcal/mol
- C=NCC(F)CS: energy change -8.8 kcal/mol
- CN(/C=C/F)CS: energy change 0.7 kcal/mol
- CN1C=CC1S.F: energy change 19.4 kcal/mol
- CN(C=S)CCF: energy change -19.8 kcal/mol

* * *

C=N/C=C(\CCC)N=C
- C=NC1CN=C1CCC: energy change 5.2 kcal/mol
- C=NC1(CCC)C=NC1: energy change 9.8 kcal/mol
- C=NC(/C=N\C)=C/CC: energy change 4.0 kcal/mol
- C=CC.C=NC=C=NC: energy change 35.3 kcal/mol
- C=NC1CCC/C1=N/C: energy change -12.7 kcal/mol
- C=N[C@@]1(/C=N/C)C[C@@H]1C: energy change 8.4 kcal/mol
- CCCC1(/C=N/C)C=N1: energy change 16.0 kcal/mol